Calculated relative energies of isomers, kcal/mol (gas phase, no zero-point energy; best shapes found; machine-learned potential, ±0.8 kcal/mol)

CCC1=C(C)C(C)=NC1C < CC1=C(C)C2(CC2)C(C)N1 < C=CC1(C(C)C(C)=N)CC1 < C=CC1(/C(C)=C(/C)N)CC1
0, 21, 34, 36

---

N=C(O)C(O)CCc1ccccc1 < NC(O)(C=O)CCc1ccccc1 < O=C[C@]1(O)CC[C@]2(C=CC=CC2)N1 < N[C@]1(C=O)CC[C@]2(C=CC=CC2)O1
0, 4, 26, 29

---

C=CC(N)(O)CCCl < C[C@H]1N[C@@]1(O)CCCl < C=[C-]C([NH3+])(O)CCCl
0, 8, 69

---

CC[C@H]1OC[C@H](Cl)[C@H]1C(C)=O < CO[C@H]1CC[C@@H](Cl)/C1=C(/C)O < CCC(OC)/C(=C/Cl)C(C)=O < C=C(O)/C(=C\Cl)C(CC)OC
0, 10, 20, 31

---

C#CCC(F)=C=O < FC#COC1=CC1 < F/C=[C-]/[O+]=C1C=C1
0, 70, 79

---

COP(OC)OC1CCCC1 < C=C(CC)COP(OC)OC < C=CC(C)COP(OC)OC < C=CCCCOP(OC)OC < COP(OC)OCC1CCC1
0, 16, 17, 18, 21

---

NC(O)(Cc1cccs1)c1ccco1 < N[C@]1(O)C[C@@H]2C=C[C@H](S2)c2ccoc21 < N[C@]1(O)C[C@H]2C=C[C@@H](S2)c2ccoc21
0, 74, 77

---

N#CC(N)(O)/C=C/CO < N=C1[C@H]2O[C@H]2C[C@@]1(N)O < N#C[C@](N)(O)C[C@H]1CO1
0, 2, 9

---

CC(=O)CC(N)(O)CCC=O < CC(=O)CC(N)(O)/C=C\CO < CC(=O)C[C@](N)(O)C[C@H]1CO1
0, 12, 21

---

C=CC(N)(O)Cc1ccncc1 < C=C1C=CN=CC1C/C=C(/N)O < C=C[C@]1(O)C[C@@]2(C=CN=CC2)N1
0, 27, 40